Easiest reactions found, calculated (gas phase, no zero-point energy; products apart; closed-shell steps only; machine-learned potential)

**C[Si@H]1N[C@H]1C#CC(=O)Cl**
* C=[SiH]NC=C=CC(=O)Cl, ΔE 0.21 ± 0.03 eV   barrier 1.83 ± 0.03 eV
* C[SiH]1NC1=C=C=C=O.Cl, ΔE 1.34 ± 0.03 eV   barrier 2.14 ± 0.03 eV

**C[C@H](S)[C@@H](C)[C@](C)(Cl)C(O)=S**
* C[C@H](S)[C@@H](C)[C@](C)(Cl)C(=O)S, ΔE -0.19 ± 0.03 eV   barrier 1.33 ± 0.03 eV
* C=C(C(O)=S)[C@H](C)[C@H](C)S.Cl, ΔE 0.49 ± 0.03 eV   barrier 2.19 ± 0.03 eV
* C/C(Cl)=C(/O)S.C/C=C(/C)S, ΔE 1.28 ± 0.03 eV   barrier 2.28 ± 0.04 eV
* C/C(Cl)=C(/O)S.C=CC(C)S, ΔE 1.46 ± 0.03 eV   barrier 2.36 ± 0.03 eV
* C[C@@H]1[C@@H](S)C[C@](O)(S)[C@@]1(C)Cl, ΔE -0.45 ± 0.03 eV   barrier 2.73 ± 0.03 eV
* C/C=C(/C)C(C)(Cl)C(O)=S.S, ΔE 0.84 ± 0.03 eV   barrier 3.02 ± 0.03 eV
* C[C@H]([C@H](C)S)[C@H](C)Cl.O=C=S, ΔE -0.59 ± 0.03 eV   barrier 3.32 ± 0.03 eV
* CC=S.CCC(C)(Cl)C(O)=S, ΔE 0.77 ± 0.03 eV   barrier 3.50 ± 0.03 eV

**CN(C)C1CC1=O**
* C=CN(C)C.[C-]#[O+], ΔE -1.02 ± 0.02 eV   barrier 1.46 ± 0.02 eV
* C=NC.OC1=CC1, ΔE 1.62 ± 0.02 eV   barrier 3.06 ± 0.02 eV

**N#CC1CC1=O**
* C=CC#N.[C-]#[O+], ΔE -0.92 ± 0.02 eV   barrier 1.06 ± 0.02 eV
* N#C/C=C/C=O, ΔE -0.96 ± 0.02 eV   barrier 2.39 ± 0.02 eV

**C=C1CC(=C)C1(C)OCCC**
* C=C1CC(C)=C1C.CCC=O, ΔE -0.08 ± 0.02 eV   barrier 1.93 ± 0.02 eV
* C=C1CC(COCCC)=C1C, ΔE -0.12 ± 0.02 eV   barrier 2.68 ± 0.02 eV
* C=C1[C@H]2C[C@H]2[C@]1(C)OCCC, ΔE 0.27 ± 0.02 eV   barrier 2.82 ± 0.02 eV

**CC1(C)COC1Br**
* C=C(C)C.O=CBr, ΔE 0.13 ± 0.02 eV   barrier 2.41 ± 0.02 eV
* CC(C)(C=O)CBr, ΔE -0.75 ± 0.02 eV   barrier 2.70 ± 0.02 eV
* C=O.CC(C)=CBr, ΔE 0.57 ± 0.02 eV   barrier 2.95 ± 0.09 eV
* C[C@H]1OC[C@]1(C)Br, ΔE 0.00 ± 0.02 eV   barrier 3.14 ± 0.02 eV